Loss of ethanol: 6 computed examples (gas phase, electronic energies; products apart; closed-shell steps only; ±0.6 kcal/mol)

reaction energy, barrier in kcal/mol
CCOC(N)(F)CN | CCO.N=C(F)CN | 18.4 | 60.1
CCOC(=O)C(C)C=S | CC(=C=O)C=S.CCO | 30.9 | 69.6
CCOC1(N)CC1 | CCO.N=C1CC1 | 28.5 | 64.9
CCOC(N)(F)CN | CCO.N/C=C(\N)F | 29.5 | 68.7
CCOC(N)CNC | CCO.CNCC=N | 18.5 | 58.2
CCOC(N)SS | CCO.N=CSS | 13.5 | 56.7